Calculated relative energies of isomers, kJ/mol (gas phase, electronic energies; best shapes found; machine-learned potential)

| isomer | energy |
|---|---|
| C#CCC/C=C/C=C\C | 0 |
| C#CC/C=C/C=C\CC | 3 ± 2 |
| C=C=CC(C=C)/C=C\C | 24 ± 2 |
| C/C=C\C1C=C=CCC1 | 49 ± 2 |
| C#CCC[C@@H]1C=C[C@@H]1C | 52 ± 2 |

---

| isomer | energy |
|---|---|
| CC(C)(Cl)C(P)=S | 0 |
| CC(Cl)CC(P)=S | 3 ± 2 |
| C[C@@]1(Cl)C[C@@]1(P)S | 53 ± 2 |

---

| isomer | energy |
|---|---|
| CC(=S)C(C)(N)F | 0 |
| C=C(S)C(C)(N)F | 6 ± 2 |
| C[C@@]1(S)C[C@@]1(N)F | 62 ± 2 |

---

| isomer | energy |
|---|---|
| C/C(F)=C1\OCS[SiH]1O | 0 |
| C/C(F)=C(/[SiH2]O)SC=O | 55 ± 3 |
| C/C(F)=C(\OC=S)[SiH2]O | 122 ± 3 |
| C=C(F)C1([SiH2]O)OCS1 | 198 ± 3 |
| CC1(F)SCO/C1=[SiH]/O | 208 ± 3 |

---

| isomer | energy |
|---|---|
| C[C@@H]1CS[C@H](Br)C1=O | 0 |
| CC1=C(O)C(Br)SC1 | 26 ± 2 |
| CC1(Br)CSC=C1O | 32 ± 2 |

---

| isomer | energy |
|---|---|
| C=C(P=N)SC=S | 0 |
| C=PC(=N)SC=S | 40 ± 2 |
| CC1(SC=S)N=P1 | 64 ± 2 |
| S=CSC12CP1N2 | 68 ± 2 |
| C1=[S+]CC2(N[P-]2)S1 | 122 ± 9 |
| S=C[NH+]1P2CC12[S-] | 136 ± 2 |

---

| isomer | energy |
|---|---|
| [O-]C1=CCCC1 | 0 |
| C=C([O-])C1CC1 | 94 ± 1 |
| C=C[CH-]C(=C)O | 120 ± 1 |
| C=C1[CH-]CCO1 | 158 ± 1 |
| CC(=O)C1[CH-]C1 | 200 ± 1 |
| C=C(O)[C-]1CC1 | 227 ± 1 |
| [CH2-]C1CCC1=O | 234 ± 8 |
| [CH-]=C(O)C1CC1 | 260 ± 1 |
| [CH2-]CC1CC1=O | 330 ± 1 |

---

| isomer | energy |
|---|---|
| COCC(Br)CC=O | 0 |
| COCC(C=O)CBr | 6 ± 2 |
| COC/C(=C\O)CBr | 16 ± 2 |

---

| isomer | energy |
|---|---|
| S=C1C[C@@H]2CC[C@H]1C2 | 0 |
| CC1CCC=CC1=S | 14 ± 2 |
| CC1=C(S)C=CCC1 | 34 ± 2 |
| CC1CC=CC=C1S | 35 ± 2 |
| S[C@@]12C=CCC[C@@H]1C2 | 81 ± 2 |
| C=C/C=C\C(S)=C/C | 118 ± 2 |

---

| isomer | energy |
|---|---|
| O=C(Br)C=C=CCF | 0 |
| O=C(Br)CC#CCF | 19 ± 2 |
| O/C(Br)=C/C#CCF | 75 ± 2 |
| C=C=C(F)/C=C(/O)Br | 88 ± 2 |
| OC(Br)C=C=C=CF | 119 ± 2 |